Calculated start, saddle point and product (gas phase, no zero-point energy; from a machine-learned potential, ±0.7 kcal/mol)

C[C@@H]1S[C@@H](Cl)N2O[C@H]12 → C[C@@H]1S[C@@H](Cl)NC1=O

14
reactant, positions in Å
C 1.45 -0.28 1.31
C 0.68 -0.14 0.01
S 0.11 1.57 -0.24
C -1.35 0.99 -1.11
Cl -1.12 0.86 -2.88
N -1.70 -0.38 -0.71
O -1.63 -0.45 0.79
C -0.59 -0.95 -0.00
H 0.82 -0.01 2.15
H 1.79 -1.31 1.44
H 2.33 0.36 1.31
H 1.29 -0.45 -0.84
H -2.18 1.66 -0.94
H -0.50 -2.03 -0.04

14
transition state, 40 kcal/mol above the reactant
C 1.45 -0.26 1.27
C 0.56 -0.08 0.06
S -0.02 1.63 -0.15
C -1.33 1.01 -1.19
Cl -0.77 0.66 -2.90
N -1.79 -0.26 -0.73
O -1.31 -0.92 1.38
C -0.76 -0.87 0.13
H 0.95 0.06 2.17
H 1.71 -1.31 1.38
H 2.37 0.30 1.15
H 1.08 -0.36 -0.86
H -2.14 1.73 -1.30
H -0.59 -1.92 -0.17

14
product, -67 kcal/mol relative to the reactant
C 1.22 0.03 1.67
C 0.74 -0.08 0.24
S 0.28 1.52 -0.47
C -1.07 0.79 -1.40
Cl -0.60 0.37 -3.11
N -1.45 -0.37 -0.68
O -0.63 -2.03 0.66
C -0.50 -0.96 0.12
H 0.47 0.50 2.30
H 1.42 -0.97 2.06
H 2.14 0.61 1.73
H 1.50 -0.54 -0.38
H -1.88 1.50 -1.51
H -2.22 -0.94 -1.00

Bond lengths, start to saddle to product (Å; atoms in order): N6-O7 1.50, 2.27, 2.29; C8-H14 1.08, 1.10, 2.05; N6-H14 2.14, 2.12, 1.01


CCC(Cl)(CN)N(C)OC → C=N.CC/C(Cl)=N\C.CO

25
reactant, positions in Å
C 0.98 -2.82 -0.41
C 0.12 -1.78 0.31
C 0.22 -0.35 -0.23
Cl 0.12 -0.39 -2.03
C 1.57 0.29 0.18
N 2.06 1.44 -0.54
N -0.97 0.37 0.22
C -1.21 0.36 1.66
O -0.79 1.76 -0.12
C -1.91 2.18 -0.89
H 0.90 -3.77 0.11
H 2.03 -2.54 -0.43
H 0.65 -2.96 -1.44
H 0.41 -1.75 1.36
H -0.93 -2.09 0.27
H 1.48 0.55 1.23
H 2.33 -0.49 0.12
H 1.32 2.13 -0.60
H 2.27 1.18 -1.49
H -2.09 0.97 1.84
H -1.42 -0.65 1.98
H -0.38 0.78 2.23
H -1.96 1.63 -1.83
H -1.75 3.24 -1.08
H -2.84 2.04 -0.33

25
transition state, 55 kcal/mol above the reactant
C 1.08 -2.98 -0.23
C 0.13 -1.97 0.39
C -0.09 -0.67 -0.39
Cl 0.03 -0.86 -2.17
C 1.62 0.27 -0.00
N 1.69 1.36 -0.76
N -1.03 0.19 -0.05
C -1.47 0.16 1.33
O -0.40 2.27 0.21
C -1.45 2.83 -0.52
H 1.18 -3.84 0.44
H 2.08 -2.58 -0.39
H 0.71 -3.34 -1.18
H 0.47 -1.70 1.39
H -0.85 -2.44 0.51
H 1.36 0.45 1.04
H 2.29 -0.54 -0.22
H 0.89 2.03 -0.51
H 1.97 1.23 -1.71
H -2.10 1.02 1.51
H -2.05 -0.75 1.49
H -0.65 0.17 2.05
H -1.32 2.72 -1.60
H -1.50 3.90 -0.29
H -2.41 2.38 -0.26

25
product, -11 kcal/mol relative to the reactant
C 0.54 -2.71 -0.17
C -0.55 -1.70 0.14
C -1.03 -0.83 -0.99
Cl -0.14 -0.96 -2.51
C 3.44 0.68 -0.34
N 2.19 0.67 -0.53
N -1.99 -0.03 -0.99
C -2.75 0.10 0.25
O 0.14 1.47 1.33
C -0.46 2.62 0.76
H 0.77 -3.28 0.73
H 1.45 -2.23 -0.50
H 0.22 -3.41 -0.94
H -0.22 -1.01 0.92
H -1.43 -2.20 0.55
H 3.82 0.97 0.64
H 4.17 0.40 -1.10
H 0.85 1.19 0.72
H 1.94 0.37 -1.48
H -3.48 0.90 0.13
H -3.28 -0.82 0.48
H -2.10 0.34 1.09
H -0.86 2.42 -0.23
H 0.25 3.45 0.70
H -1.27 2.92 1.41

Changing bonds at start, saddle and product (Å; atoms numbered as listed): C3-C5 1.55, 1.99, 4.77; N6-H18 1.01, 1.07, 1.91; N7-O9 1.44, 2.20, 3.48; O9-H18 2.20, 1.49, 0.97